Lowest calculated barriers found (gas phase, no zero-point energy; products apart; closed-shell steps only; machine-learned potential, ±0.5 kcal/mol)

CNNC(C)CN

| product | barrier (kcal/mol) | reaction energy (kcal/mol) |
|---|---|---|
| CC(=N)CN.CN | 72 | -11 |
| CNN[C-](C)C[NH3+] | 73 | 64 |
| C=CCN.CNN | 75 | 22 |
| C=N.CCNNC | 105 | 24 |

* * *

C#C/N=C(\C)NC

| product | barrier (kcal/mol) | reaction energy (kcal/mol) |
|---|---|---|
| C#CN/C(C)=N/C | 46 | 9 |
| C=C=NC(=C)NC | 52 | 3 |
| C.C#CN=C=NC | 98 | 30 |